Computed reactions, easiest found (gas phase, no zero-point energy; relative to separate molecules; products apart, ions in contact; closed-shell steps only)

From CC1=C(N)OC1.CCP(O)CC
* CCP(CC)O[C@]1(C)CO[C@H]1N, energy change -83 ± 4 kJ/mol, barrier 234 ± 4 kJ/mol

From N#CC1(Cl)N=CCO1
* Cl.N#Cc1ncco1, energy change -27 ± 2 kJ/mol, barrier 143 ± 2 kJ/mol
* N#CC1=NC(Cl)CO1, energy change -34 ± 2 kJ/mol, barrier 168 ± 2 kJ/mol
* C#N.Clc1ncco1, energy change 15 ± 2 kJ/mol, barrier 221 ± 2 kJ/mol
* Clc1ncco1.[C-]#[NH+], energy change 79 ± 2 kJ/mol, barrier 225 ± 3 kJ/mol
* [C-]#[N+]C(Cl)(C#N)OC, energy change 127 ± 2 kJ/mol, barrier 338 ± 2 kJ/mol

From CC(C)O/C=N/CCN
* C=CC.NCCNC=O, energy change 23 ± 3 kJ/mol, barrier 207 ± 3 kJ/mol
* C=N.C=NCOC(C)C, energy change 153 ± 3 kJ/mol, barrier 270 ± 3 kJ/mol
* C=CC.NCC/N=C/O, energy change 78 ± 3 kJ/mol, barrier 285 ± 3 kJ/mol
* C=CN.CC(C)OC=N, energy change 61 ± 3 kJ/mol, barrier 311 ± 3 kJ/mol
* C/N=C/OC(C)C.C=N, energy change 99 ± 3 kJ/mol, barrier 333 ± 9 kJ/mol

From CC1=NOCCN1
* CC(=N)NCC=O, energy change -134 ± 2 kJ/mol, barrier 241 ± 9 kJ/mol
* C=C1NCCON1, energy change 74 ± 2 kJ/mol, barrier 271 ± 2 kJ/mol
* C=C.CC(=N)N=O, energy change 190 ± 2 kJ/mol, barrier 291 ± 2 kJ/mol
* C/N=C1\NCCO1, energy change -109 ± 2 kJ/mol, barrier 391 ± 2 kJ/mol
* CC/N=C(/C)N=O, energy change 108 ± 9 kJ/mol, barrier 425 ± 9 kJ/mol

From C[C@H]1O[C@]2(C)CCC[C@H]12
* C/C=C/CCCC(C)=O, energy change 2 ± 2 kJ/mol, barrier 250 ± 2 kJ/mol
* CC1=CCCC1.CC=O, energy change 50 ± 2 kJ/mol, barrier 257 ± 2 kJ/mol
* C=C1CCC[C@@H]1[C@@H](C)O, energy change 6 ± 2 kJ/mol, barrier 259 ± 2 kJ/mol
* C=C[C@H]1CCC[C@@]1(C)O, energy change -3 ± 2 kJ/mol, barrier 263 ± 2 kJ/mol
* CC1=CCC[C@@H]1[C@@H](C)O, energy change -9 ± 2 kJ/mol, barrier 272 ± 2 kJ/mol
* C=C1CCCCC(C)O1, energy change 15 ± 2 kJ/mol, barrier 389 ± 2 kJ/mol
* CC1=C(C(C)O)CCC1, energy change -16 ± 2 kJ/mol, barrier 426 ± 2 kJ/mol

From COC1=CN(Cl)O1.SNNC#CCl
* COC1(/C([C]Cl)=[NH+]/NS)C=NO1.[Cl-], energy change 36 ± 9 kJ/mol, barrier 100 ± 4 kJ/mol
* COC1(C(Cl)=C=NNS)CN(Cl)O1, energy change -210 ± 4 kJ/mol, barrier 118 ± 4 kJ/mol

From CNC(/C=N/O)C(C)C
* CNC(C#N)C(C)C.O, energy change -138 ± 3 kJ/mol, barrier 244 ± 3 kJ/mol
* CC(C)/C=C/N=O.CN, energy change 126 ± 3 kJ/mol, barrier 269 ± 3 kJ/mol
* CNC(CN=O)C(C)C, energy change 69 ± 3 kJ/mol, barrier 323 ± 3 kJ/mol

From C=CC1=CC1Cl.CPC(C)=C=N
* C=C[C@]1([C@@](C)(C#N)PC)C[C@@H]1Cl, energy change -258 ± 4 kJ/mol, barrier 63 ± 4 kJ/mol
* CP[C@](C)(C#N)[C@H](C)C1=C[C@H]1Cl, energy change -192 ± 4 kJ/mol, barrier 86 ± 4 kJ/mol
* C=CC1=C(Cl)C1N/C=C(/C)PC, energy change -83 ± 4 kJ/mol, barrier 171 ± 9 kJ/mol